Isomers, calculated energies in kcal/mol (gas phase, no zero-point energy; best shapes found; ±0.4 kcal/mol)

| isomer | energy |
|---|---|
| CC(C)=C1CC=CC1 | 0.0 |
| C=C[C@@H]1C[C@@H]1C(=C)C | 24.8 |
| C=C=CCC=C(C)C | 30.8 |
| C#CCC(C)(C)C=C | 32.2 |

| isomer | energy |
|---|---|
| C=NC(C)(C)CS | 0.0 |
| CNC(C)(C)C=S | 4.8 |
| CN1C(S)C1(C)C | 14.7 |
| C[NH2+]C(C)(C)[C-]=S | 59.0 |